Lowest calculated barriers found (electronic energies, gas phase; reactants and products apart)

CC=C=O.O=[N+]([O-])O
1. CCC(=O)O[N+](=O)[O-]; barrier 0.42 ± 0.02 eV, reaction energy -1.31 ± 0.02 eV
2. CC1ON(O)OC1=O; barrier 1.47 ± 0.02 eV, reaction energy -1.18 ± 0.03 eV
3. CC(C(=O)O)[N+](=O)[O-]; barrier 1.62 ± 0.03 eV, reaction energy -2.78 ± 0.02 eV

CC(Br)=C=O.FB(F)F
1. CC(Br)(B(F)F)C(=O)F; barrier 0.62 ± 0.03 eV, reaction energy -0.01 ± 0.03 eV
2. C=C(Br)/C=[O+]/[B-](F)(F)F; barrier 2.78 ± 0.03 eV, reaction energy -0.59 ± 0.03 eV
3. CC(F)=C=O.FB(F)Br; barrier 3.13 ± 0.09 eV, reaction energy 1.44 ± 0.03 eV

C/C(CNN)=N/C(O)=N/[SiH3]
1. C/C(CNN)=[NH+]/C([O-])=N/[SiH3]; barrier 1.35 ± 0.03 eV, reaction energy 0.32 ± 0.03 eV
2. CC(=C\NN)/N=C(/O)N[SiH3]; barrier 1.47 ± 0.03 eV, reaction energy -0.17 ± 0.03 eV
3. CC(/C=N/N)/N=C(/O)N[SiH3]; barrier 1.82 ± 0.03 eV, reaction energy -0.35 ± 0.03 eV
4. C=C(CNN)N/C(O)=N/[SiH3]; barrier 3.01 ± 0.03 eV, reaction energy -0.07 ± 0.03 eV